Lowest calculated barriers found (gas phase, electronic energies; products apart; closed-shell steps only; ±3 kJ/mol)

C[C@@]1(O)CC(N)=C(N)[C@@H](Cl)C1
* CC1=CC(N)=C(N)C(Cl)C1.O, activation energy 281 kJ/mol, reaction energy +44 kJ/mol  (loss of water)
* CC(=O)CC(Cl)/C(N)=C(\C)N, activation energy 372 kJ/mol, reaction energy +37 kJ/mol
* CC(=O)C/C(N)=C(/N)C(C)Cl, activation energy 378 kJ/mol, reaction energy +31 kJ/mol